Lowest calculated barriers found (electronic energies, gas phase; products apart)

reaction, barrier, reaction energy (kcal/mol)
C=CSC(=C)CC(C)=O -> C=C(/C=C(/C)[O-])/[S+]=C\C | 49.4 ± 0.6 | 41.0 ± 2.1
C=CSC(=C)CC(C)=O -> C=C=CC(C)=O.CC=S | 53.2 ± 0.6 | 29.1 ± 0.6
C=CSC(=C)CC(C)=O -> C#CCC(C)=O.CC=S | 60.3 ± 0.6 | 33.5 ± 0.6
C=CSC(=C)CC(C)=O -> C=CSC(=C)/C=C(\C)O | 65.5 ± 0.6 | 7.4 ± 0.6
C=CSC(=C)CC(C)=O -> C=CSC(=C)CC(=C)O | 70.5 ± 0.7 | 10.1 ± 0.6